Computed reactions, easiest found (electronic energies, gas phase; products apart; closed-shell steps only)

C=C1C[C@H](N)[C@H]1N
→ C=C1CC=C1N.N: barrier 269 ± 2 kJ/mol   ΔE = 53 ± 2 kJ/mol
→ C[C@]12C[C@H](N)[C@H]1N2: barrier 342 ± 2 kJ/mol   ΔE = 44 ± 2 kJ/mol
→ C=C(C)C(N)C=N: barrier 364 ± 2 kJ/mol   ΔE = -35 ± 2 kJ/mol

---

C=C(C)SC[C@H](N)[C@H](C)N=N
→ C#CC.C[C@H](N=N)[C@@H](N)CS: barrier 364 ± 3 kJ/mol   ΔE = 160 ± 3 kJ/mol
→ C=C(C)SCC=N.CCN=N: barrier 428 ± 3 kJ/mol   ΔE = 77 ± 3 kJ/mol
→ C=C(C)SC.CC(C=N)N=N: barrier 447 ± 3 kJ/mol   ΔE = 77 ± 3 kJ/mol

---

CCB(C)OCPC
→ C=PC.CCB(C)O: barrier 249 ± 2 kJ/mol   ΔE = 47 ± 2 kJ/mol
→ C=[PH](C)OB(C)CC: barrier 295 ± 2 kJ/mol   ΔE = 11 ± 2 kJ/mol
→ C=P.CCB(C)OC: barrier 403 ± 2 kJ/mol   ΔE = 121 ± 2 kJ/mol

---

C/N=C(/C)CCNC
→ C=C(CCNC)NC: barrier 267 ± 2 kJ/mol   ΔE = -2 ± 2 kJ/mol
→ C=C/C(C)=N\C.CN: barrier 281 ± 2 kJ/mol   ΔE = 69 ± 2 kJ/mol
→ CN[C@H]1C[C@]1(C)NC: barrier 403 ± 2 kJ/mol   ΔE = 51 ± 2 kJ/mol
→ C=C=NC.CCNC: barrier 457 ± 2 kJ/mol   ΔE = 127 ± 2 kJ/mol

---

OC1=NCOC(Br)=C1
→ C=N/C(O)=C\C(=O)Br: barrier 58 ± 2 kJ/mol   ΔE = 19 ± 2 kJ/mol
→ O=C1C=C(Br)OCN1: barrier 159 ± 2 kJ/mol   ΔE = -32 ± 2 kJ/mol
→ OC1=CC(Br)OC=N1: barrier 224 ± 2 kJ/mol   ΔE = -8 ± 2 kJ/mol
→ O[C@]12C[C@@]1(Br)OC=N2: barrier 240 ± 2 kJ/mol   ΔE = 86 ± 2 kJ/mol

---

C=C(C)[Si](C)(O)NC(C)C
→ C=CC.CC(C)N[Si](C)=O: barrier 249 ± 3 kJ/mol   ΔE = 142 ± 3 kJ/mol
→ CC(C)N[Si]1(C)OC1(C)C: barrier 288 ± 3 kJ/mol   ΔE = 108 ± 3 kJ/mol
→ C.C=C(C)/[Si](O)=N/C(C)C: barrier 326 ± 3 kJ/mol   ΔE = 197 ± 3 kJ/mol
→ C=C(C)[SiH](C)O.CC(C)=N: barrier 335 ± 3 kJ/mol   ΔE = 170 ± 3 kJ/mol
→ C=CC.CC(C)/N=[Si](\C)O: barrier 353 ± 9 kJ/mol   ΔE = 212 ± 3 kJ/mol
→ C.C=C(C)[Si](C)(O)/N=C/C: barrier 366 ± 9 kJ/mol   ΔE = 81 ± 3 kJ/mol
→ C=CC.CC(C)/N=[Si](/C)O: barrier 366 ± 9 kJ/mol   ΔE = 209 ± 3 kJ/mol
→ C=C(C)[Si](C)(O)NCCC: barrier 466 ± 3 kJ/mol   ΔE = 14 ± 3 kJ/mol

---

CC(=O)C(C)(Cl)ON
→ C=C(ON)C(C)=O.Cl: barrier 144 ± 2 kJ/mol   ΔE = 80 ± 2 kJ/mol
→ C[C@]1(O)NO[C@]1(C)Cl: barrier 204 ± 2 kJ/mol   ΔE = 37 ± 2 kJ/mol
→ C/C(O)=C(/C)Cl.N=O: barrier 220 ± 2 kJ/mol   ΔE = 163 ± 2 kJ/mol
→ C=C(O)C(C)(Cl)ON: barrier 301 ± 2 kJ/mol   ΔE = 49 ± 2 kJ/mol

---

CC(=C=NC(C)N)CBr
→ CC(C#N)CBr.CC=N: barrier 108 ± 3 kJ/mol   ΔE = -20 ± 3 kJ/mol
→ C=CN.CC(C#N)CBr: barrier 134 ± 3 kJ/mol   ΔE = -7 ± 3 kJ/mol